Lowest calculated barriers found (electronic energies, gas phase; products apart; closed-shell steps only)

reaction, barrier, reaction energy (kcal/mol)
CC/C=C/[SiH2]C(C)N>>CC/C=C/[SiH-]C(C)[NH3+]  57.0 ± 0.6  45.8 ± 0.6
CC/C=C/[SiH2]C(C)N>>CC=N.CCCC=[SiH2]  57.7 ± 0.6  42.3 ± 0.6
CC/C=C/[SiH2]C(C)N>>C=CN.CCCC=[SiH2]  64.2 ± 0.6  45.3 ± 0.6
CC/C=C/[SiH2]C(C)N>>CC/C=C/[SiH](N)CC  66.9 ± 0.6  -32.1 ± 0.6
CC/C=C/[SiH2]C(C)N>>C=C[SiH2]/C=C/CC.N  72.8 ± 0.6  13.2 ± 0.6
CC/C=C/[SiH2]C(C)N>>C.CC/C=C/[SiH2]C=N  78.5 ± 2.1  17.4 ± 0.6
CC[SiH2]C1=CCO1>>C=CC(=O)[SiH2]CC  28.8 ± 0.5  -21.9 ± 0.5
CC[SiH2]C1=CCO1>>CC[SiH]=C=CCO  75.1 ± 0.5  14.1 ± 0.5
[BH3-][NH2+]CCN=C=S>>BNCCN=C=S.[H][H]  40.3 ± 0.5  0.7 ± 0.5
[BH3-][NH2+]CCN=C=S>>N#CS.[BH3-][NH2+]C=C  54.7 ± 0.5  31.1 ± 0.5
[BH3-][NH2+]CCN=C=S>>[BH3-][NH2+]CC1NC1=S  76.5 ± 0.5  32.4 ± 0.5
[BH3-][NH2+]CCN=C=S>>[BH3-][NH+]1CCNC1=S  76.7 ± 0.6  -4.0 ± 0.5
[BH3-][NH2+]CCN=C=S>>N=C=S.[BH3-][NH2+]C=C  76.7 ± 0.5  22.7 ± 0.5
[BH3-][NH2+]CCN=C=S>>[BH3-][NH2+]C1CN=C1S  96.1 ± 0.5  25.2 ± 0.5